Partners for ClCc1cccs1: lowest computed barriers found (electronic energies, gas phase; relative to the pair in contact; products in contact; machine-learned potential, ±3 kJ/mol)

nitronium: C=C1C=CC=[S+]1.O=[N+]([O-])Cl, barrier 4 kJ/mol, ΔE -56 kJ/mol
methaniminium: NCC1C=CC(CCl)=[S+]1, barrier 22 kJ/mol, ΔE -4 kJ/mol
cyanomethanide: N#CCCc1cccs1.[Cl-], barrier 24 kJ/mol, ΔE -229 kJ/mol
methanethiolate: CSCc1cccs1.[Cl-], barrier 36 kJ/mol, ΔE -127 kJ/mol
acetate: CC(=O)OCc1cccs1.[Cl-], barrier 59 kJ/mol, ΔE -42 kJ/mol
bromide: BrCc1cccs1.[Cl-], barrier 62 kJ/mol, ΔE 10 kJ/mol
ammonium: ClCC1=[S+]CC=C1.N, barrier 72 kJ/mol, ΔE 58 kJ/mol